Lowest calculated barriers found (electronic energies, gas phase; reactants and products apart; machine-learned potential)

**C[SiH2]/C(C)=C/P(C)N**
* C=C(/C=P/C)[SiH2]C.N, ΔE = +26.9 ± 0.6 kcal/mol   barrier 49.5 ± 0.6 kcal/mol  (loss of ammonia)
* C=P(N)=CC(C)[SiH2]C, ΔE = +35.5 ± 0.6 kcal/mol   barrier 70.1 ± 0.6 kcal/mol  ([1,4] hydrogen shift)
* C.C=C(/C=P\N)[SiH2]C, ΔE = +18.9 ± 0.6 kcal/mol   barrier 75.0 ± 0.6 kcal/mol  (loss of methane)
* C[SiH2][C@@H](C)[C@H]1NP1C, ΔE = +11.3 ± 0.6 kcal/mol   barrier 82.0 ± 0.6 kcal/mol

---

**[BH3-]/[O+]=C(/F)CC(=C)C**
* BO[C@]1(F)C[C@@H](C)C1, ΔE = -31.1 ± 0.6 kcal/mol   barrier 42.2 ± 0.6 kcal/mol

---

**C[C@@H]1N[C@@]2(C)C=C1CCC2**
* C[C@]12N[C@]3(C)CCC[C@H]1[C@H]23, ΔE = -23.2 ± 0.7 kcal/mol   barrier 53.2 ± 0.7 kcal/mol

---

**C=C/C=[S+]\C**
* C=[S+]/C=C\C, ΔE = +10.5 ± 0.3 kcal/mol   barrier 36.4 ± 0.4 kcal/mol  ([1,5] hydrogen shift)

---

**CC(C)=NSN.Cn1nccc1N**
* CN1N=CC(C(C)(C)NSN)C1=N, ΔE = -3.2 ± 0.9 kcal/mol   barrier 28.5 ± 0.9 kcal/mol  (addition)
* CC(C)=NSNC1C=C(N)N(C)N1, ΔE = +14.2 ± 0.9 kcal/mol   barrier 50.9 ± 0.9 kcal/mol  (addition)

---

**C=C[C@@H](N)O[C@H](C)N**
* C=CC=N.CC(N)O, ΔE = +11.7 ± 0.6 kcal/mol   barrier 52.8 ± 0.6 kcal/mol
* C=CC(N)O.CC=N, ΔE = +15.3 ± 0.6 kcal/mol   barrier 53.3 ± 0.6 kcal/mol
* C[C@@H]1N[C@H](C)[C@@H](N)O1, ΔE = -18.0 ± 0.6 kcal/mol   barrier 73.2 ± 0.6 kcal/mol
* C=COC(N)C=C.N, ΔE = +19.7 ± 0.6 kcal/mol   barrier 78.4 ± 0.6 kcal/mol  (loss of ammonia)
* C[C@H]1C[C@H](N)O[C@@H]1N, ΔE = -20.9 ± 0.6 kcal/mol   barrier 96.0 ± 0.6 kcal/mol
* C.C=CC(N)OC=N, ΔE = +6.9 ± 0.6 kcal/mol   barrier 104.2 ± 0.6 kcal/mol  (loss of methane)